Calculated relative energies of isomers, kJ/mol (gas phase, electronic energies; best shapes found; ±3 kJ/mol)

isomer,energy
CCC(C)CN=C=N,0
CCC1(C)CNC1=N,6
CCC1(C)CN=C1N,12
C=N/C(N)=C(/C)CC,41
C=N/C(N)=C(\C)CC,41

isomer,energy
CC1(N)CCNC1=O,0
C=CC(C)(N)C(N)=O,56
CC1(N)CCOC1=N,72
C=CC(C)(N)C(=N)O,113
C[C@H]1N[C@@]1(C)C(=N)O,129

isomer,energy
CC[C@]1(F)CCC[C@@H]1Br,0
F[C@@H]1CCCCC[C@@H]1Br,22
CC[C@]1(F)[C@@H](C)C[C@@H]1Br,79
C=CC[C@H](Br)[C@H](F)CC,86

isomer,energy
C[C@@]1(C2=NCC=C2)N[C@@H]1O,0
C=N[C@H]1C(=C)O[C@H]2N[C@@]12C,90
C#C[C@H](N=C)[C@](C)(N)C=O,128
C#CC(N=C)/C(C)=N\CO,183
C#C[C@H](N=C)[C@]1(C)N[C@@H]1O,199
C#CC(N=C)[C-](C)/[NH+]=C/O,314